Computed reactions, easiest found (electronic energies, gas phase; reactants and products apart; closed-shell steps only)

Start: CCc1cc(Cl)on1

| product | reaction energy (kJ/mol) | barrier (kJ/mol) | kind |
|---|---|---|---|
| C#CCl.CCC#[N+][O-] | 350 ± 2 | 409 ± 2 | retro-[3+2] cycloaddition |

Start: C=C1CC=C/C1=N\C

| product | reaction energy (kJ/mol) | barrier (kJ/mol) | kind |
|---|---|---|---|
| C=NC1=C(C)CC=C1 | 6 ± 2 | 290 ± 2 | [1,5] hydrogen shift |
| C=C1C=CC=C1NC | 6 ± 2 | 377 ± 2 | [1,5] hydrogen shift |
| C=NC1=CCCC1=C | 13 ± 2 | 384 ± 2 | [1,5] hydrogen shift |
| C/N=C1\C=CC=C1C | -6 ± 2 | 432 ± 9 | [1,3] hydrogen shift |

Start: O=C=C1CC=CCC1=O

| product | reaction energy (kJ/mol) | barrier (kJ/mol) | kind |
|---|---|---|---|
| C=CC=C.O=C=C=C=O | 144 ± 2 | 270 ± 2 | retro-[4+2] cycloaddition |
| O=CC1=CC=CCC1=O | -16 ± 2 | 286 ± 2 | [1,3] hydrogen shift |
| O=C=C/C=C\CC=C=O | 119 ± 2 | 311 ± 2 |  |
| C=CC1CC(=C=O)C1=O | 104 ± 2 | 327 ± 2 | [3,3] sigmatropic shift |
| O=C=C1C=C[C@@H]2C[C@]12O | 114 ± 2 | 372 ± 2 |  |
| O=C=C=C/C=C\CC=O | 176 ± 2 | 379 ± 2 |  |
| O=C1C=CC=CC1.[C-]#[O+] | -5 ± 2 | 428 ± 2 | loss of carbon monoxide |

Start: C=N[C@@H](CC)[C@H](CC)N=O

| product | reaction energy (kJ/mol) | barrier (kJ/mol) | kind |
|---|---|---|---|
| CC/C=N/CO/N=C/CC | -60 ± 3 | 120 ± 3 | [3,3] sigmatropic shift |
| C=NC(CC)/C(CC)=N\O | -76 ± 3 | 262 ± 3 | [1,3] hydrogen shift |
| CCC1=NON(C)C1CC | -10 ± 3 | 266 ± 4 |  |
| C=N[C@@H](CC)C[C@@H](C)N=O | -9 ± 3 | 345 ± 9 |  |

Start: C[C@@H]1CC2(CC2)[C@H]1C

| product | reaction energy (kJ/mol) | barrier (kJ/mol) | kind |
|---|---|---|---|
| C=CC.CC=C1CC1 | 130 ± 1 | 322 ± 8 | retro-[2+2] cycloaddition |
| CCC1=C[C@@H](C)[C@@H]1C | -25 ± 1 | 340 ± 8 |  |

Start: C/C(O)=C(/P)Br.ONC(=S)Cl

| product | reaction energy (kJ/mol) | barrier (kJ/mol) | kind |
|---|---|---|---|
| C[C@@](O)(S[C@@H](Cl)NO)C(=P)Br | 0 ± 3 | 121 ± 3 | addition |
| C=C(O)[C@@](P)(Br)S[C@@H](Cl)NO | 13 ± 3 | 169 ± 3 | addition |